Computed reactions and barriers (gas phase, electronic energies; reactants and products apart; closed-shell steps only; machine-learned potential, ±3 kJ/mol)

C/N=C1\CC[NH:1][N:2]1[CH3:3]>>C/N=C(\CC[NH2:1])[N:2]=[CH2:3]
broken N1–N2, C3–H4; formed N1–H4
reaction energy -18 kJ/mol, Ea = 317 kJ/mol

C1=CNPC1.C1NC(=[S:1])[NH:2]S1>>C1=CNPC1.C1NC([SH:1])=[N:2]S1
broken N2–H3; formed S1–H3
reaction energy 26 kJ/mol, Ea = 43 kJ/mol

C1NC(=[S:1])[NH:2]S1.C1PN[CH:4]=[CH:3]1>>C1NC([S:1][CH:4]2NPC[CH2:3]2)=[N:2]S1
broken N2–H5; formed S1–C4, H5–C3
reaction energy -80 kJ/mol, Ea = 52 kJ/mol

C1=[CH:3]CP[NH:4]1.C1N[C:2](=[S:1])NS1>>C1=[N:4]PC[C@H:3]1[C@@:2]1([SH:1])NCSN1
broken N4–H5; formed S1–H5, C2–C3
reaction energy -20 kJ/mol, Ea = 162 kJ/mol

C/C(=N/[NH2:3])[CH2:1][OH:2]>>CC(N=[NH:3])=[CH2:1].[OH2:2]
broken C1–O2, N3–H4; formed O2–H4
reaction energy 72 kJ/mol, Ea = 192 kJ/mol

C/[C:1]([CH2:2][OH:3])=[N:4]/[NH2:5]>>C[C:1]#[N:4].[CH2:2]=[O:3].[NH3:5]
broken C1–C2, O3–H6, N4–N5; formed N5–H6
reaction energy -3 kJ/mol, Ea = 230 kJ/mol

N/[N:2]=C(\CO)[CH3:1]>>N[NH:2]C(CO)=[CH2:1]
broken C1–H3; formed N2–H3
reaction energy 33 kJ/mol, Ea = 270 kJ/mol

C/[C:1](CO)=N/[NH2:2]>>C[CH:1](CO)N=[NH:2]
broken N2–H3; formed C1–H3
reaction energy 21 kJ/mol, Ea = 303 kJ/mol

C/[C:1](C[OH:2])=[N:3]/N>>C[C:1]1([NH:3]N)C[O:2]1
broken O2–H4; formed C1–O2, N3–H4
reaction energy 74 kJ/mol, Ea = 311 kJ/mol

C[C@@H]1C(=O)[C:1](C)([CH3:2])[C@@H:3](N)C1=[S:4]>>CC(C(=O)[C:1](C)=[CH2:2])/C(=[CH:3]/N)[SH:4]
broken C1–C3, C2–H5; formed S4–H5
reaction energy 74 kJ/mol, Ea = 178 kJ/mol

CC1(C)C(=O)[C@@H:1](C)C(=[S:2])[C@@H]1N>>CC1(C)C(=O)[C:1](C)=C([SH:2])C1N
broken C1–H3; formed S2–H3
reaction energy -33 kJ/mol, Ea = 188 kJ/mol

CC1(C)C(=[O:2])[C@@H:1](C)C(=S)[C@@H]1N>>CC1(C)C([OH:2])=[C:1](C)C(=S)C1N
broken C1–H3; formed O2–H3
reaction energy -12 kJ/mol, Ea = 285 kJ/mol

C[C@H]1C(=S)[C@H]([NH2:3])C(C)(C)[C:1]1=[O:2]>>C[C@H]1C(=S)[C@H]2C(C)(C)[C@:1]1([OH:2])[NH:3]2
broken N3–H4; formed C1–N3, O2–H4
reaction energy 112 kJ/mol, Ea = 328 kJ/mol

C[C@H]1C(=S)[C@H](N)[C:2](C)([CH3:3])[C:1]1=O>>C[C@@H](C(=S)[C@H](N)[C:2](C)=[CH2:3])[CH:1]=O
broken C1–C2, C3–H4; formed C1–H4
reaction energy 113 kJ/mol, Ea = 336 kJ/mol

C[C@H]1C(=O)[C:1](C)(C)[C@H:2]([NH2:3])C1=S>>CC(C(=O)[CH:1](C)C)C(=S)[CH:2]=[NH:3]
broken C1–C2, N3–H4; formed C1–H4
reaction energy 65 kJ/mol, Ea = 410 kJ/mol